Calculated barriers (electronic energies, gas phase; relative to separate molecules; closed-shell steps only)

**COC(C)=C=C(C)Cl**

| product | barrier (kcal/mol) |
|---|---|
| C=C(C#CC)OC.Cl | 36.8 ± 0.6 |
| CC#CC(C)(Cl)OC | 38.6 ± 0.6 |
| C=O.CC#CC(C)Cl | 53.8 ± 0.6 |

* * *

**CN(C)C(O)F.CO/C=C(\C)Br**

| product | barrier (kcal/mol) |
|---|---|
| CO[C@@H](CN(C)[C@@H](O)F)[C@@H](C)Br | 95.3 ± 0.8 |

* * *

**C#C[SiH](CN)NO**

| product | barrier (kcal/mol) |
|---|---|
| C#C[Si](N)(O)CN | 45.1 ± 0.5 |
| C#C[Si]1(CN)NO1.[H][H] | 59.0 ± 0.5 |
| C#C[Si](=N)CN.O | 70.5 ± 0.5 |
| ON[SiH]1C=CNC1 | 84.5 ± 2.1 |

* * *

**O=NC(=S)C1=NC1**

| product | barrier (kcal/mol) |
|---|---|
| C1N=C1C1=NOS1 | 24.1 ± 2.1 |
| C=NC(=C=S)N=O | 36.0 ± 2.1 |
| O=N/C(S)=C1C=N/1 | 58.8 ± 2.1 |

* * *

**CC(C)[C@@]1(C)O[C@H]1C**

| product | barrier (kcal/mol) |
|---|---|
| C=C(C(C)C)C(C)O | 59.5 ± 0.3 |
| CC(=O)C(C)C(C)C | 60.8 ± 2.0 |
| C=CC(C)(O)C(C)C | 62.0 ± 0.3 |
| CC(C)C(=O)C(C)C | 69.2 ± 2.0 |
| C[C@H](O)[C@]1(C)C[C@@H]1C | 70.5 ± 0.3 |
| C[C@@H]1O[C@@H](C)C1(C)C | 84.1 ± 0.3 |

* * *

**C[C@@H]1CC=C[C@H](O)C1**

| product | barrier (kcal/mol) |
|---|---|
| CC1C=CC=CC1.O | 66.5 ± 0.3 |
| C[C@@H]1CC[C@@H]2O[C@@H]2C1 | 74.4 ± 0.3 |
| C=CCC(O)CC=C | 75.7 ± 0.4 |
| CC(C)C/C=C\C=O | 91.7 ± 0.3 |